Easiest reactions found, calculated (gas phase, no zero-point energy; products apart; closed-shell steps only)

C/C(=N\C(C)OC=O)ON

| product | barrier (kcal/mol) | reaction energy (kcal/mol) | kind |
|---|---|---|---|
| C/C=N/C(C)(ON)OC=O | 37.1 ± 0.7 | 9.4 ± 0.7 | [3,3] sigmatropic shift |
| C[C]NC(C)OC=O.N=O | 86.4 ± 0.7 | 73.3 ± 0.7 |  |

CCO[C@H]1C[C@H](C)O1

| product | barrier (kcal/mol) | reaction energy (kcal/mol) | kind |
|---|---|---|---|
| C=COCC.CC=O | 59.5 ± 0.3 | 11.7 ± 0.3 | retro-[2+2] cycloaddition |
| CCO/C=C\C(C)O | 90.3 ± 0.3 | -0.9 ± 0.3 |  |

CC1CN=CN(C)N1

| product | barrier (kcal/mol) | reaction energy (kcal/mol) | kind |
|---|---|---|---|
| C=N/C=N/C.CC=N | 44.8 ± 0.6 | 17.5 ± 0.6 | retro-[4+2] cycloaddition |
| C=N/C=N\CC(C)N | 68.7 ± 0.6 | -2.0 ± 0.6 |  |
| C/N=C/NCC(C)=N | 68.8 ± 0.7 | -14.7 ± 0.6 |  |
| C=NCN(C)/N=C/C | 77.2 ± 0.6 | 20.0 ± 0.6 |  |
| C/C=C/N=C\N(C)N | 79.8 ± 2.1 | 18.6 ± 0.6 |  |
| C[C-]1CN=C[NH+](C)N1 | 83.4 ± 0.6 | 83.0 ± 0.6 | hydrogen shift |
| C=N[CH-]/[N+](C)=N\CC | 99.6 ± 0.6 | 32.1 ± 0.6 |  |
| C/C=N\N(C)/C=N\C | 102.0 ± 0.6 | 18.8 ± 0.6 |  |